Computed reactions, easiest found (gas phase, no zero-point energy; relative to the pair in contact; from a machine-learned potential, ±0.7 kcal/mol)

Reactant: NC(=O)CC(=O)C=O.[Cl-]
Product: N/C([O-])=C\C(=O)C(O)Cl
Barrier: 31.1 kcal/mol
Reaction energy: 11.9 kcal/mol

Reactant: NC(=O)CC(=O)C=O.[Cl-]
Product: N=C([O-])CC(=O)C(O)Cl
Barrier: 33.0 kcal/mol
Reaction energy: 24.2 kcal/mol

Reactant: NC(=O)CC(=O)C=O.[Cl-]
Product: C=C([O-])C(Cl)OC(N)=O
Barrier: 55.9 kcal/mol
Reaction energy: 25.9 kcal/mol

Reactant: NC(=O)CC(=O)C=O.[Cl-]
Product: N[C@@]1([O-])CC(=O)O[C@@H]1Cl
Barrier: 58.3 kcal/mol
Reaction energy: 31.6 kcal/mol

Reactant: NC(=O)CC(=O)C=O.[Cl-]
Product: NC(=O)C/C([O-])=C(\O)Cl
Barrier: 71.9 kcal/mol
Reaction energy: 30.4 kcal/mol